Easiest reactions found, calculated (gas phase, electronic energies; products apart; from a machine-learned potential)

product, barrier, reaction energy (kcal/mol)

CC1=C(Cl)C1S
C/C=C(\Cl)C=S	33.8 ± 0.5	-34.5 ± 0.4
C/C(C=S)=C\Cl	34.5 ± 0.5	-36.2 ± 0.4
CC1(S)C=C1Cl	43.4 ± 0.4	3.1 ± 0.4  ([1,3] shift of a group)
CC1=CC1(S)Cl	47.6 ± 0.5	-3.8 ± 0.4  ([1,3] shift of a group)
C=C1C=C1Cl.S	53.6 ± 0.4	29.5 ± 0.4  (loss of hydrogen sulfide)
C/C(C=S)=C/Cl	58.7 ± 2.0	-34.7 ± 0.4

FC1CC2=C(C2)O1
C=C1CC(F)C1=O	42.4 ± 2.1	-51.2 ± 0.5
O=C1C[C@]12C[C@H]2F	44.7 ± 2.1	-19.3 ± 0.5  ([1,3] shift of a group)
C1=CC2=C(C2)O1.F	54.3 ± 0.5	9.7 ± 0.5  (loss of hydrogen fluoride)

O=C1N[C@H](Cc2ccccc2)[C@@H]1Cl
Cl/C=C\Cc1ccccc1.N=C=O	52.5 ± 0.9	9.6 ± 0.9  (retro-[2+2] cycloaddition)
OC1=N[C@H](Cc2ccccc2)[C@@H]1Cl	65.1 ± 0.9	15.7 ± 0.9  ([1,3] hydrogen shift)
NC(Cc1ccccc1)C(Cl)=C=O	80.4 ± 0.9	20.0 ± 0.9
OC1=C(Cl)C(Cc2ccccc2)N1	88.3 ± 0.9	29.2 ± 0.9  ([1,3] hydrogen shift)
N=C(Cc1ccccc1)C(Cl)C=O	98.0 ± 1.0	10.2 ± 0.9